[3,3] sigmatropic shift, calculated (gas phase, no zero-point energy; closed-shell steps only; machine-learned potential, ±0.6 kcal/mol)

(barrier, reaction energy; kcal/mol)
CC=C=NC(N)/C=C\N>>C[C@@H](C#N)[C@@H](N)/C=C/N  17.2  -27.9
C#COC1(F)C=CC1=C>>C=C1C(F)=CC1C=C=O  24.2  -37.6
C=CS/C(C=O)=N\C>>CN=C=COCC=S  46.7  +34.4
C=NC1ON=C(F)O1>>O=NC1(F)CN=CO1  53.6  -0.5
CCC(=O)OCC(F)=S>>C=C(F)SOC(=O)CC  55.4  +20.1
C=C1CC=C(OCN)C(=O)O1>>NCOC(=C=O)C1CC(=O)C1  71.0  +33.8